[R]C(N)(O)CC(C)(C)C (loss of water): computed barriers against R (electronic energies, gas phase; products apart; lowest routes found; from a machine-learned potential, ±0.7 kcal/mol)

R = ethyl: CCC(N)(O)CC(C)(C)C → CCC(=N)CC(C)(C)C.O

| R | barrier (kcal/mol) | reaction energy (kcal/mol) |
|---|---|---|
| isopropenyl | 49.4 | 6.6 |
| ethyl | 53.4 | 8.1 |
| H | 50.8 | 11.6 |
| aminomethyl | 50.6 | 9.8 |
| chloromethyl | 52.5 | 10.8 |